Calculated relative energies of isomers, eV (gas phase, no zero-point energy; best shapes found; ±0.03 eV)

| isomer | energy |
|---|---|
| C=C/C=[S+]\N=C(/[O-])Br | 0.00 |
| BrC1=NS[C@H]2C[C@H]2O1 | 0.14 |
| O=C(Br)NSC1C=C1 | 0.72 |

| isomer | energy |
|---|---|
| CC1CCC(=O)N(C)C1 | 0.00 |
| C=C(C)CN(C)C(C)=O | 0.83 |
| CC1=CN(C)C(C)(O)C1 | 1.01 |
| C=C1OC(C)(C)CN1C | 1.20 |
| C=C1CN(C)C(C)(O)C1 | 1.25 |
| C=C1OCC(C)CN1C | 1.52 |
| C=C(C)CO/C(C)=N/C | 1.61 |
| C=C1COC(C)N(C)C1 | 1.69 |
| C=C(C)CO/C(C)=N\C | 1.76 |
| C=C(C)C[NH+](C)C(=C)[O-] | 2.56 |